Lowest calculated barriers found (electronic energies, gas phase; relative to separate molecules; products apart, ions in contact; closed-shell steps only; machine-learned potential)

{
  "reactant": "BC(=C=O)CC.C[C@@H]1O[C@@H]1N",
  "reactions_kcal_mol": [
    {
      "product": "B/C(CC)=C(\\O)N[C@H]1O[C@H]1C",
      "barrier": 32.8,
      "reaction_energy": -14.9,
      "error": 0.8,
      "type": "addition"
    },
    {
      "product": "BC(=C=O)[C@H](C)[C@@H](C)[C@@H](N)O",
      "barrier": 68.5,
      "reaction_energy": -33.2,
      "error": 0.8
    }
  ]
}

{
  "reactant": "NCOCC=[NH2+]",
  "reactions_kcal_mol": [
    {
      "product": "C=[NH2+].N=CCO",
      "barrier": 19.9,
      "reaction_energy": 16.9,
      "error": 0.4
    },
    {
      "product": "C=[NH2+].NCC=O",
      "barrier": 37.2,
      "reaction_energy": 15.2,
      "error": 0.4
    },
    {
      "product": "C=[NH2+].N/C=C/O",
      "barrier": 65.3,
      "reaction_energy": 23.2,
      "error": 0.4
    }
  ]
}

{
  "reactant": "CC(C)(CN)C(N)=O",
  "reactions_kcal_mol": [
    {
      "product": "CC(C)(CN)C(=N)O",
      "barrier": 46.5,
      "reaction_energy": 14.0,
      "error": 0.6,
      "type": "[1,3] hydrogen shift"
    },
    {
      "product": "CC1(C)CNC1=O.N",
      "barrier": 69.1,
      "reaction_energy": 22.1,
      "error": 0.6,
      "type": "loss of ammonia"
    },
    {
      "product": "CCC1(C)OC1=N.N",
      "barrier": 84.3,
      "reaction_energy": 49.3,
      "error": 0.6,
      "type": "loss of ammonia"
    },
    {
      "product": "CC(C)CN.N=C=O",
      "barrier": 90.8,
      "reaction_energy": 19.8,
      "error": 0.6,
      "type": "loss of isocyanic acid"
    },
    {
      "product": "C=N.CC(C)C(N)=O",
      "barrier": 102.7,
      "reaction_energy": 25.4,
      "error": 0.6
    },
    {
      "product": "CC(C)(C=N)C(N)=O.[H][H]",
      "barrier": 105.4,
      "reaction_energy": 31.5,
      "error": 0.6,
      "type": "loss of hydrogen"
    }
  ]
}

{
  "reactant": "BOCCC(O)OC(=O)Cl",
  "reactions_kcal_mol": [
    {
      "product": "BOCCC=O.O=C(O)Cl",
      "barrier": 21.4,
      "reaction_energy": 15.2,
      "error": 0.7
    },
    {
      "product": "BOCCC=O.Cl.O=C=O",
      "barrier": 28.7,
      "reaction_energy": 1.1,
      "error": 0.7
    },
    {
      "product": "BOC/C=C\\O.O=C(O)Cl",
      "barrier": 42.2,
      "reaction_energy": 21.5,
      "error": 0.7
    },
    {
      "product": "BOC/C=C/O.O=C(O)Cl",
      "barrier": 45.5,
      "reaction_energy": 23.2,
      "error": 0.7
    }
  ]
}

{
  "reactant": "C[C@@](C=O)(CBr)[C@@H](N)Cl",
  "reactions_kcal_mol": [
    {
      "product": "CC(C=N)(C=O)CBr.Cl",
      "barrier": 31.0,
      "reaction_energy": 17.9,
      "error": 0.7,
      "type": "loss of hydrogen chloride"
    }
  ]
}

{
  "reactant": "CC1C=C(Cl)N1.CNCP(C)O",
  "reactions_kcal_mol": [
    {
      "product": "CNCP(C)O[C@@]1(Cl)C[C@H](C)N1",
      "barrier": 31.6,
      "reaction_energy": -26.2,
      "error": 0.8,
      "type": "addition"
    }
  ]
}

{
  "reactant": "C/C=N/C(CN)C(=O)N(C)C",
  "reactions_kcal_mol": [
    {
      "product": "C=CNC(CN)C(=O)N(C)C",
      "barrier": 61.3,
      "reaction_energy": 3.3,
      "error": 0.8
    }
  ]
}

{
  "reactant": "COC1=C(CBr)N1",
  "reactions_kcal_mol": [
    {
      "product": "Br.C=C1N=C1OC",
      "barrier": 12.6,
      "reaction_energy": -11.8,
      "error": 0.6,
      "type": "loss of hydrogen bromide"
    },
    {
      "product": "C=C1NC1(Br)OC",
      "barrier": 19.6,
      "reaction_energy": -27.1,
      "error": 0.5,
      "type": "[1,3] shift of a group"
    },
    {
      "product": "COC(N)=C=CBr",
      "barrier": 22.4,
      "reaction_energy": -41.2,
      "error": 0.5
    },
    {
      "product": "COC1N=C1CBr",
      "barrier": 64.7,
      "reaction_energy": -33.8,
      "error": 0.6,
      "type": "[1,3] hydrogen shift"
    }
  ]
}

{
  "reactant": "C#CCC(=C)Cl.N/C(Cl)=C(/F)Cl",
  "reactions_kcal_mol": [
    {
      "product": "C=C(Cl)CC(=C)C(F)(Cl)C(=N)Cl",
      "barrier": 26.9,
      "reaction_energy": -46.5,
      "error": 0.8,
      "type": "addition"
    },
    {
      "product": "C=C(Cl)C/C=C/C(F)(Cl)C(=N)Cl",
      "barrier": 28.1,
      "reaction_energy": -45.6,
      "error": 0.8,
      "type": "addition"
    }
  ]
}

{
  "reactant": "CN(C#N)C(C)(C)C",
  "reactions_kcal_mol": [
    {
      "product": "C=C(C)C.CN=C=N",
      "barrier": 55.0,
      "reaction_energy": 24.9,
      "error": 0.6
    },
    {
      "product": "CN=C=NC(C)(C)C",
      "barrier": 80.0,
      "reaction_energy": 4.8,
      "error": 2.1,
      "type": "[1,3] shift of a group"
    },
    {
      "product": "CN1C(=N)CC1(C)C",
      "barrier": 91.9,
      "reaction_energy": 3.4,
      "error": 0.6
    }
  ]
}

{
  "reactant": "O=C1CCC(F)N1",
  "reactions_kcal_mol": [
    {
      "product": "OC1=NC(F)CC1",
      "barrier": 53.2,
      "reaction_energy": 13.7,
      "error": 0.5,
      "type": "[1,3] hydrogen shift"
    },
    {
      "product": "N=CCCC(=O)F",
      "barrier": 53.5,
      "reaction_energy": 18.2,
      "error": 0.5
    },
    {
      "product": "F.O=C1CCC=N1",
      "barrier": 53.6,
      "reaction_energy": 24.2,
      "error": 0.5,
      "type": "loss of hydrogen fluoride"
    },
    {
      "product": "F.O=C1CC=CN1",
      "barrier": 53.7,
      "reaction_energy": 18.9,
      "error": 0.5,
      "type": "loss of hydrogen fluoride"
    },
    {
      "product": "F.[O-]C1=CCC=[NH+]1",
      "barrier": 58.7,
      "reaction_energy": 53.5,
      "error": 0.5,
      "type": "loss of hydrogen fluoride"
    },
    {
      "product": "OC1=CCC(F)N1",
      "barrier": 80.5,
      "reaction_energy": 26.6,
      "error": 0.5,
      "type": "[1,3] hydrogen shift"
    },
    {
      "product": "NC(F)CC=C=O",
      "barrier": 85.3,
      "reaction_energy": 33.8,
      "error": 0.5
    },
    {
      "product": "O=C1CC(F)CN1",
      "barrier": 87.7,
      "reaction_energy": 7.1,
      "error": 0.6
    },
    {
      "product": "N=C(F)CCC=O",
      "barrier": 93.4,
      "reaction_energy": 25.1,
      "error": 0.5
    },
    {
      "product": "CCC(F)N=C=O",
      "barrier": 104.2,
      "reaction_energy": 14.4,
      "error": 0.5
    },
    {
      "product": "CCC(=O)/N=C\\F",
      "barrier": 113.8,
      "reaction_energy": 24.8,
      "error": 0.5
    }
  ]
}

{
  "reactant": "CC[C@@](NC)(OC)[C@H](F)Br",
  "reactions_kcal_mol": [
    {
      "product": "CCC1(OC)C(F)[NH+]1C.[Br-]",
      "barrier": 45.2,
      "reaction_energy": 44.5,
      "error": 0.8,
      "type": "loss of bromide"
    },
    {
      "product": "CC/C(NC)=C(/F)Br.CO",
      "barrier": 59.7,
      "reaction_energy": 20.6,
      "error": 0.7,
      "type": "loss of methanol"
    },
    {
      "product": "CC/C(=N\\C)C(Br)OC.F",
      "barrier": 63.1,
      "reaction_energy": 4.0,
      "error": 0.7,
      "type": "loss of hydrogen fluoride"
    },
    {
      "product": "CC/C(=N/C)OC.FCBr",
      "barrier": 63.3,
      "reaction_energy": 13.9,
      "error": 0.7
    },
    {
      "product": "C/C=C(/NC)C(F)Br.CO",
      "barrier": 63.9,
      "reaction_energy": 15.7,
      "error": 0.7,
      "type": "loss of methanol"
    }
  ]
}